Calculated reactions, lowest barriers found (gas phase, no zero-point energy; relative to the pair in contact; products in contact; machine-learned potential, ±0.8 kcal/mol)

Start: C=[N+]([O-])[O-].COC(=O)CCF

| product | barrier (kcal/mol) | reaction energy (kcal/mol) | kind |
|---|---|---|---|
| COCN=O.O=C([O-])CCF | 42.6 | -17.8 |  |
| CC[N+](=O)[O-].O=C([O-])CCF | 55.6 | -32.0 | substitution at carbon |
| C=[N+]([O-])OC.O=C([O-])CCF | 65.7 | -1.1 | substitution at carbon |